N#C/C=C\CN with 7 partners: lowest calculated barriers found (gas phase, electronic energies; relative to separate molecules; machine-learned potential, ±2 kJ/mol)

| partner | products | barrier (kJ/mol) | reaction energy (kJ/mol) |
|---|---|---|---|
| dimethylborane | CB(C)C(C#N)CCN | 14 | -141 |
| methylenetrimethylphosphorane | CP1(C)(C)CC(CN)C1C#N | 37 | -74 |
| cyclopentadiene | NC/C=C\C1=N[C@@H]2C=C[C@H]1C2 | 117 | -11 |
| hydroxylamine | N#CCC(CN)NO | 160 | -94 |
| ammonia | N=C=CC(N)CN | 187 | 48 |
| methanethiol | CSC(C=C=N)CN | 191 | 15 |
| phosphine | N#CCC(P)CN | 191 | -97 |